[4+2] cycloaddition, calculated (gas phase, no zero-point energy; relative to separate molecules; closed-shell steps only)

barrier, reaction energy in kcal/mol
C=C1NOC1=N.OC#CC=S>>C=C1NOC12NC(O)=C=CS2  10.2 ± 0.8  -25.8 ± 0.8
C=C(P)/C=C/S.N=C1C=CO1>>N=C1O[C@H]2[C@@H](S)C=C(P)C[C@@H]12  15.1 ± 0.8  -58.9 ± 0.8
C=C(P)/C=C/S.N=C1C=CO1>>N=C1O[C@H]2CC(P)=C[C@H](S)[C@@H]12  16.5 ± 0.8  -53.9 ± 0.8
C=C1NOC1=N.OC#CC=S>>N=C1ONC12CSC=C=C2O  16.7 ± 2.1  -37.2 ± 0.8
C=C=CS.Cc1nc[nH]c1N>>C=C1[C@H](S)[C@]2(N)N[C@H]1N=C2C  18.1 ± 0.8  -24.3 ± 0.8
C=NCCBr.O=C=C([S-])C=[OH+]>>O/C=C1/[C]OCN(CCBr)S1  64.2 ± 0.8  +18.0 ± 0.8